Computed reactions, easiest found (gas phase, no zero-point energy; products in contact; closed-shell steps only; machine-learned potential)

reactant: N#C[CH-]Br
product: C#C[N-]Br
reaction energy: 1.67 ± 0.01 eV
barrier: 2.04 ± 0.09 eV

reactant: N#C[CH-]Br
product: BrC1[C-]=N1
reaction energy: 1.50 ± 0.01 eV
barrier: 2.48 ± 0.01 eV

reactant: N#C[CH-]Br
product: C1=CN=1.[Br-]
reaction energy: 1.36 ± 0.02 eV
barrier: 3.62 ± 0.09 eV

reactant: N#C[CH-]Br
product: [NH-]C#CBr
reaction energy: 1.27 ± 0.01 eV
barrier: 3.91 ± 0.03 eV

* * *

reactant: N#C[CH-]c1ccncc1
product: [C-]1=NC1c1ccncc1
reaction energy: 2.15 ± 0.03 eV
barrier: 2.84 ± 0.03 eV

reactant: N#C[CH-]c1ccncc1
product: N#CCC1=C=C[N-]C=C1
reaction energy: 1.70 ± 0.03 eV
barrier: 3.02 ± 0.03 eV

reactant: N#C[CH-]c1ccncc1
product: N#C/C=C1/[C-]=CN=CC1
reaction energy: 2.63 ± 0.03 eV
barrier: 4.27 ± 0.03 eV

reactant: N#C[CH-]c1ccncc1
product: [CH-]=C1C=CN=CC1C#N
reaction energy: 3.15 ± 0.03 eV
barrier: 5.35 ± 0.03 eV

reactant: N#C[CH-]c1ccncc1
product: N#CCc1c[c-]ncc1
reaction energy: 2.27 ± 0.03 eV
barrier: 5.80 ± 0.03 eV